Calculated reactions (gas phase, no zero-point energy; relative to separate molecules)

reaction, barrier (kcal/mol)
OC[C@@H](O)[C@H](O)C[SiH3] >> C=CC(O)CO.O[SiH3]  44 ± 1
OC[C@@H](O)[C@H](O)C[SiH3] >> O.OCC(O)/C=C/[SiH3]  65 ± 1
OC[C@@H](O)[C@H](O)C[SiH3] >> O.O/C=C/C(O)C[SiH3]  73 ± 1
OC[C@@H](O)[C@H](O)C[SiH3] >> C[C@@H](O)[C@H](O)C[SiH2]O  75 ± 1
OC[C@@H](O)[C@H](O)C[SiH3] >> O.OC/C=C(/O)C[SiH3]  77 ± 1
OC[C@@H](O)[C@H](O)C[SiH3] >> C=C(O)C(O)C[SiH3].O  79 ± 1
OC[C@@H](O)[C@H](O)C[SiH3] >> C[SiH3].O=CC(O)CO  83 ± 1
Nc1ccc(C(=O)CC(=O)[O-])cc1 >> C=C([O-])c1ccc(N)cc1.O=C=O  17 ± 1
Nc1ccc(C(=O)CC(=O)[O-])cc1 >> C=C([O-])OC(=O)c1ccc(N)cc1  37 ± 1
Nc1ccc(C(=O)CC(=O)[O-])cc1 >> Nc1ccc(C(=O)/C=C(\[O-])O)cc1  41 ± 1
Nc1ccc(C(=O)CC(=O)[O-])cc1 >> Nc1ccc(C(=O)/C=C(/[O-])O)cc1  43 ± 1
Nc1ccc(C(=O)CC(=O)[O-])cc1 >> N=C1C=CC(C(=O)CC(=O)[O-])=CC1  84 ± 2
C#CC(O)=C=O.ONCN=S >> C#CC(=O)C(=O)N(S)CNO  17 ± 2
C=C=NC(O)C#CC >> CC(=C=CO)CC#N  21 ± 1
C=C=NC(O)C#CC >> CC#CC=O.CC#N  23 ± 1
C=C=NC(O)C#CC >> C#CN1/C(=C/C)C1O  57 ± 1
C=C=NC(O)C#CC >> C=C=C1C(O)N1C=C  62 ± 1
C=C=NC(O)C#CC >> C=C=C=CO.C=C=N  64 ± 1